Loss of formaldehyde: 15 computed examples (gas phase, no zero-point energy; products apart, ions in contact; closed-shell steps only; ±0.5 kcal/mol)

(reaction energy; kcal/mol)
- OC/C(=C/Br)C(O)Cl → C=O.OC(Cl)/C=C\Br: +23
- Cc1ccc(C2COOC2)cc1 → C=O.Cc1ccc(CC=O)cc1: -36
- CN(C)OCN(Cl)CO → C=O.CN(C)OCNCl: +18
- C=C/N=C(\C)C(=C)CO → C=C/N=C(\C)C=C.C=O: +22
- COC(=O)C(F)Cl → C=O.O[C]C(F)Cl: +83
- C=C(OCO)C(N)(CO)ON → C=C(O)C(N)(CO)ON.C=O: +15
- O=COC=O → C=O.O=C=O: -5
- CC/C(O)=N\OC=O → C/C=C(/O)N=O.C=O: +51
- C=C(C)C(O)(OC)C(C)=O → C=C(C)/C(O)=C(\C)O.C=O: +24
- CCN(CO)N(CCl)SC → C=O.CCNN(CCl)SC: +18
- CC/C(F)=C/OC → C=C(F)CC.C=O: +7
- c1coc(C2COOC2)c1 → C=O.O=CCc1ccco1: -36
- CC(=O)/C(C)=C(\O)CO → C=O.CC(=O)/C(C)=C\O: +21
- COC[O+](CCCO)COC → C=O.COC[O+](C)CCCO: +6
- COC(=O)C1COOC1 → C=O.COC(=O)CC=O: -36